Easiest reactions found, calculated (gas phase, no zero-point energy; products apart; from a machine-learned potential, ±3 kJ/mol)

C=CCN(C)/C=C\C(N)=O

| product | barrier (kJ/mol) | reaction energy (kJ/mol) |
|---|---|---|
| C=CCC(/C=N/C)C(N)=O | 133 | -40 |
| C=CCN(C)/C=C\C(=N)O | 189 | +53 |
| C=CC.C=N/C=C\C(N)=O | 212 | +54 |
| C/N=C/CC(N)=O.C=C=C | 259 | +114 |
| C=CCN1CC1/C=C(/N)O | 295 | +102 |
| C=CC/N=C/C=C(/N)OC | 316 | +97 |

* * *

CC1CN(SC#N)N1

| product | barrier (kJ/mol) | reaction energy (kJ/mol) |
|---|---|---|
| CC1CN=N1.N#CS | 90 | +39 |
| CC1CN(N=C=S)N1 | 137 | +55 |